Computed reactions and their energies (electronic energies, gas phase; reactants and products apart; closed-shell steps only; from a machine-learned potential)

Start: CNC1(Cl)CC=NC1=O
  C/N=C1/CC=NC1=O.Cl   ΔE +17.6 ± 0.6 kcal/mol
  C/N=C1\CC=NC1=O.Cl   ΔE +19.2 ± 0.6 kcal/mol
  C[NH2+]C1(Cl)C=CN=C1[O-]   ΔE +30.8 ± 0.6 kcal/mol

* * *

Start: Fc1no[nH]on1F.O=C1ON=C1Cl
  OC1(n2onc(F)n(F)o2)ON=C1Cl   ΔE -1.4 ± 1.0 kcal/mol

* * *

Start: C#CC(F)=C(N)N
  C=C=C(F)C(=N)N   ΔE -5.5 ± 0.5 kcal/mol
  NC1=C(F)[C-]=C[NH2+]1   ΔE +45.0 ± 0.5 kcal/mol
  C#C/C(F)=C(/[NH-])[NH3+]   ΔE +40.5 ± 0.5 kcal/mol
  C#C/C(F)=C(\[NH-])[NH3+]   ΔE +42.7 ± 0.5 kcal/mol
  C#CC(F)C(=N)N   ΔE -2.6 ± 0.5 kcal/mol